Computed reactions and their energies (electronic energies, gas phase; products apart; from a machine-learned potential, ±1.1 kcal/mol)

N#Cc1ccc([C:1](CC(N)=O)([OH:2])[OH:3])cc1 → N#Cc1ccc([C:1](CC(N)=O)=[O:2])cc1.[OH2:3] (loss of water): broken C1–O3, O2–H4; formed O3–H4; ΔE +11 kcal/mol

N#Cc1ccc(C(O)(O)[CH2:1][C:2](=O)[NH2:3])cc1 → N#Cc1ccc(C(O)(O)[CH3:1])cc1.O=[C:2]=[NH:3] (loss of isocyanic acid): broken C1–C2, N3–H4; formed C1–H4; ΔE +19 kcal/mol